[1,3] hydrogen shift, calculated (gas phase, no zero-point energy; closed-shell steps only; machine-learned potential)

(barrier, reaction energy; kJ/mol)
- CCNC(C)(C)S → CC[NH2+]C(C)(C)[S-]: 124 ± 2, 78 ± 2
- O/C=C1/CC=CC1O → O=C[C@@H]1CC=C[C@H]1O: 278 ± 1, -12 ± 1
- CSCC(=O)C(C)S → CSC/C(O)=C(/C)S: 296 ± 2, 46 ± 2
- CCSC(=N)/C=C(/C)[SiH3] → CCSC(N)=C=C(C)[SiH3]: 293 ± 3, 82 ± 3
- C#CBN(/C=C/O)CN → C#CBN(CN)CC=O: 253 ± 3, -23 ± 3
- COC(F)(Cl)C(C)=S → C=C(S)C(F)(Cl)OC: 257 ± 2, 13 ± 2
- CC[SiH2]C(=C=N)PC → CC[SiH2]/C(C=N)=P\C: 207 ± 2, -5 ± 2
- CC1=C(O)N2C(N)=CC2O1 → CC1=C(O)[NH+]2C([NH-])=CC2O1: 267 ± 3, 88 ± 3
- COC1CC(=S)P(Cl)O1 → COC1C=C(S)P(Cl)O1: 263 ± 3, -1 ± 3
- C#C/C(C)=N\CN → C#CC(=C)NCN: 277 ± 2, 23 ± 2
- COC(/C=C/N)=C(/F)Cl → COC(/[C-]=C/[NH3+])=C(/F)Cl: 304 ± 3, 277 ± 3
- C=N[C@@]([SiH3])(CC)[C@@H](N)CN → C=[NH+][C@@]([SiH2-])(CC)[C@@H](N)CN: 249 ± 3, 166 ± 3